Calculated reactions (gas phase, no zero-point energy; relative to separate molecules; closed-shell steps only; from a machine-learned potential)

Reactions of CCC(C)(N)S.[C-]1=C[SiH2]C=[NH+]1

| product | barrier (kcal/mol) | kind |
|---|---|---|
| C1=C[SiH2]C=N1.CCC(C)(N)S | -2 ± 1 |  |

Reactions of C=C(O)/C(=C\C)CSN

| product | barrier (kcal/mol) | kind |
|---|---|---|
| C=C(O)C(=C)C(C)[NH2+][S-] | 32 ± 1 | [2,3] sigmatropic shift |
| C=C/C(CSN)=C(\C)O | 38 ± 1 | [1,5] hydrogen shift |

Reactions of SC1=C(OCl)C1

| product | barrier (kcal/mol) | kind |
|---|---|---|
| O=C1CC1=[SH+].[Cl-] | 4 ± 1 | dissociation |

Reactions of C=C(N)C#CSCNN

| product | barrier (kcal/mol) | kind |
|---|---|---|
| C=C(N)C=C=S.C=NN | 25 ± 1 |  |
| C=C(N)C(=C=S)CNN | 34 ± 1 | [1,3] shift of a group |
| NNCCC(N)=C=C=S | 42 ± 1 | [1,5] shift of a group |
| C=C(N)C#CS[CH-]N[NH3+] | 63 ± 1 | [1,3] hydrogen shift |

Reactions of C=C(N)CSC.NC1=NN1CO

| product | barrier (kcal/mol) | kind |
|---|---|---|
| C=C(N)CSC.N=C1NN1CO | 26 ± 1 | hydrogen shift, carried by another molecule |

Reactions of CC/C(OC)=C(\CC)SNCl

| product | barrier (kcal/mol) | kind |
|---|---|---|
| CC/C(OC)=C1\CCS1=N.Cl | 53 ± 2 | loss of hydrogen chloride |
| CC[C@@]1(OC)[C@@H](C)[C@H]1SNCl | 81 ± 1 |  |

Reactions of C=C=CC1=C2CC2CC=N1

| product | barrier (kcal/mol) | kind |
|---|---|---|
| C=C=CC1=N[C@H]2C[C@H]2C1=C | 23 ± 1 | [1,5] shift of a group |
| C=C1C=C2N=CCC=C2C1 | 25 ± 2 | [1,5] shift of a group |
| C=C=CC1=NCCC2C=C12 | 48 ± 1 | [1,5] hydrogen shift |

Reactions of C/C=C(/N)C(O)(O)OC

| product | barrier (kcal/mol) | kind |
|---|---|---|
| C/C=C(/N)C(=O)O.CO | 39 ± 1 | loss of methanol |
| C/C=C(/N)C(=O)OC.O | 40 ± 1 | loss of water |

Reactions of CC(S)CNC(C)C

| product | barrier (kcal/mol) | kind |
|---|---|---|
| CC(C)N[C@H]1S[C@H]1C.[H][H] | 64 ± 1 | loss of hydrogen |
| CC=S.CNC(C)C | 73 ± 1 |  |
| C.C/C=N/CC(C)S | 87 ± 2 | loss of methane |
| C.CC(C)NCC=S | 90 ± 2 | loss of methane |
| CC(S)/C=N/C(C)C.[H][H] | 104 ± 1 | loss of hydrogen |

Reactions of C/C=C1\CCCC(S)O1

| product | barrier (kcal/mol) | kind |
|---|---|---|
| C/C=C(/O)CCCC=S | 42 ± 1 |  |
| C/C=C(\CCC)OC=S | 80 ± 1 |  |

Reactions of COC1(C)CNC=C1O

| product | barrier (kcal/mol) | kind |
|---|---|---|
| CC1=C(O)C=NC1.CO | 55 ± 1 | loss of methanol |
| CO[C@]1(C)CN[C@H]2O[C@H]21 | 63 ± 1 |  |
| CO[C@]1(C)CN[C@@H]2O[C@@H]21 | 63 ± 1 |  |
| CO[C@]1(C)CN[C][C@H]1O | 67 ± 1 | [1,2] hydrogen shift |
| C.COC1=C(O)C=NC1 | 73 ± 1 | loss of methane |
| COC(C)CNC=C=O | 89 ± 1 |  |
| CC/C(OC)=C(/O)C=N | 91 ± 1 |  |

Reactions of C=CNC(=C)C.ClC1=CSCC1

| product | barrier (kcal/mol) | kind |
|---|---|---|
| C=C/N=C(/C)CC1(Cl)CCSC1 | 41 ± 1 | addition |
| C=CN(C(=C)C)[C@H]1SCC[C@@H]1Cl | 52 ± 1 | addition |